Computed reactions, easiest found (gas phase, no zero-point energy; reactants and products apart; closed-shell steps only)

C/C=C1/SCC=CC1C

| product | barrier (kcal/mol) | reaction energy (kcal/mol) | kind |
|---|---|---|---|
| C=CC1[C@@H](C)C(=S)[C@@H]1C | 51.4 ± 0.6 | 17.2 ± 0.6 | [3,3] sigmatropic shift |
| C=CCC(C)C(=S)C=C | 65.0 ± 0.7 | 17.4 ± 0.6 |  |
| CC[C@@]12SC=C[C@@H]1[C@@H]2C | 70.5 ± 0.7 | 3.6 ± 0.6 |  |
| C=C/C=C(C)\C(S)=C/C | 73.1 ± 0.6 | 12.7 ± 0.6 |  |

---

C=C1ON[C@@](C)(F)[C@@H]1C

| product | barrier (kcal/mol) | reaction energy (kcal/mol) | kind |
|---|---|---|---|
| C=C1ON=C(C)C1C.F | 42.4 ± 0.6 | 1.8 ± 0.6 | loss of hydrogen fluoride |
| C.C=C1ON=C(F)C1C | 97.5 ± 2.1 | 16.1 ± 0.6 | loss of methane |

---

CPN(C)CS.FC1CPCS1

| product | barrier (kcal/mol) | reaction energy (kcal/mol) | kind |
|---|---|---|---|
| CPCC(F)SP(C)N(C)CS | 64.6 ± 2.2 | -25.3 ± 0.8 |  |

---

OC1(S)CCCS1

| product | barrier (kcal/mol) | reaction energy (kcal/mol) | kind |
|---|---|---|---|
| OC(=S)CCCS | 33.6 ± 0.5 | 2.2 ± 0.5 |  |
| O.S=C1CCCS1 | 37.6 ± 0.5 | 2.5 ± 0.5 | loss of water |
| O=C1CCCS1.S | 40.1 ± 0.5 | -0.1 ± 0.5 | loss of hydrogen sulfide |
| O=C(S)CCCS | 40.1 ± 0.5 | -0.7 ± 0.5 |  |
| OC1=CCCS1.S | 51.3 ± 0.5 | 20.5 ± 0.5 | loss of hydrogen sulfide |
| O.SC1=CCCS1 | 65.2 ± 0.5 | 12.4 ± 0.5 | loss of water |

---

C#CC1=CC(C)NOC1

| product | barrier (kcal/mol) | reaction energy (kcal/mol) | kind |
|---|---|---|---|
| C#CC(=C)CC(C)N=O | 57.7 ± 0.6 | 13.7 ± 0.6 |  |
| C#C/C(C=O)=C/C(C)N | 67.7 ± 0.6 | -28.9 ± 0.6 |  |
| C=C=C1CON[C@@H]2C[C@H]12 | 86.8 ± 0.6 | 13.5 ± 0.6 |  |

---

CC1=CNC1C(=O)Br

| product | barrier (kcal/mol) | reaction energy (kcal/mol) | kind |
|---|---|---|---|
| C/C(C=N)=C/C(=O)Br | 31.5 ± 0.6 | -18.9 ± 0.6 | ring opening |
| Br.CC1=CNC1=C=O | 48.5 ± 0.6 | 38.8 ± 0.6 | loss of hydrogen bromide |
| C[C@@]12C=N[C@@H]1[C@@]2(O)Br | 53.9 ± 0.6 | 33.8 ± 0.6 |  |
| C=C=CN/C=C(/O)Br | 62.4 ± 0.6 | 25.6 ± 0.6 |  |
| CC1=CNC1Br.[C-]#[O+] | 64.3 ± 0.6 | 10.6 ± 0.6 | loss of carbon monoxide |